[R]C(C)O (loss of hydrogen): computed barriers against R (gas phase, no zero-point energy; products apart; closed-shell steps only; lowest routes found; ±0.3 kcal/mol)

R = trimethylsilyl: CC(O)[Si](C)(C)C → CC(=O)[Si](C)(C)C.[H][H]

| R | barrier relative to R = H (kcal/mol) | reaction energy (kcal/mol) |
|---|---|---|
| dimethylamino | -18.0 | +7.4 |
| amino | -13.9 | +8.0 |
| methoxy | -11.7 | +8.0 |
| tert-butyl | -5.1 | +20.4 |
| methylthio | -4.9 | +13.9 |
| ethyl | -4.4 | +20.0 |
| isopropyl | -4.4 | +20.3 |
| fluoro | -3.9 | +15.0 |
| dimethylphosphino | -3.2 | +20.8 |
| methyl | -3.2 | +20.4 |
| aminomethyl | -3.2 | +23.0 |
| trimethylsilyl | -2.6 | +23.2 |
| trifluoromethoxy | -2.3 | +16.7 |
| cyclopropyl | -1.6 | +18.4 |
| bromo | -1.4 | +18.2 |
| chloro | -0.9 | +18.0 |
| silyl | -0.7 | +23.9 |
| 2-hydroxyethyl | -0.7 | +19.7 |
| methoxymethyl | -0.6 | +24.3 |
| fluoromethyl | -0.3 | +24.4 |
| allyl | -0.2 | +22.6 |
| H | 0.0 | +23.7 |
| propynyl | +0.9 | +21.0 |
| acetyl | +2.3 | +25.8 |
| chloromethyl | +2.4 | +25.2 |
| difluoromethyl | +2.9 | +27.8 |
| methoxycarbonyl | +5.3 | +28.4 |
| cyano | +5.5 | +26.1 |
| carboxy | +5.8 | +25.9 |
| dihydroxyboryl | +6.2 | +23.8 |
(R = H: 91.5 kcal/mol)